Calculated barriers (electronic energies, gas phase; relative to separate molecules; machine-learned potential)

C1CC(N=[O:2])=C([NH2:1])O1 → C1C/C(=N/[OH:2])C(=[NH:1])O1 ([1,5] hydrogen shift): broken N1–H3; formed O2–H3; activation energy 1.9 ± 0.6 kcal/mol

NC1=C(N=O)[CH2:1][CH2:2][O:3]1 → NC(/C(N=O)=[CH:1]\[CH3:2])=[O:3] (rearrangement): broken C1–H4, C2–O3; formed C2–H4; activation energy 56.8 ± 0.6 kcal/mol

---

N=C/C([OH:1])=[CH:2]\F.O=c1os[cH:3][c:4]1O → N=CC(=[O:1])[C@@H:2](F)[C@@:4]1(O)C(=O)OS[CH2:3]1 (addition): broken O1–H5; formed C2–C4, H5–C3; activation energy 29.5 ± 0.9 kcal/mol

O/C(C=[NH:1])=[CH:2]/F.O=c1o[s:3]cc1[OH:4] → O=c1o[s+:3]([NH:1]/C=C(\O)[CH2:2]F)cc1[O-:4] (addition): broken O4–H5; formed N1–S3, C2–H5; activation energy 32.5 ± 0.9 kcal/mol

---

C[CH:2](/N=C(/SN=O)[CH3:1])[OH:3] → C/[CH:2]=N/C(SN=O)=[CH2:1].[OH2:3] (loss of water): broken C1–H4, C2–O3; formed O3–H4; activation energy 52.0 ± 0.7 kcal/mol

C[CH:2](/N=C(/SN=O)[CH3:1])[OH:3] → C/[CH:2]=N\C(SN=O)=[CH2:1].[OH2:3] (loss of water): broken C1–H4, C2–O3; formed O3–H4; activation energy 55.9 ± 0.7 kcal/mol

---

C[CH:3](Cl)/C=C/O.FC1=[C:1]2C[C:2]12Br → C[C@@:3](Cl)(/C=C/O)[C@@H:1]1C[C:2](Br)=C1F (two become one): broken C1–C2, C3–H4; formed C1–C3, C1–H4; activation energy 11.9 ± 0.8 kcal/mol

CC(Cl)/[CH:3]=C/[OH:4].F[C:1]1=[C:2]2CC12Br → C[C@@H](Cl)[C@@H:3](C=[O:4])[C@:1]1(F)[C@@]2(Br)C[C@H:2]21 (addition): broken O4–H5; formed C1–C3, C2–H5; activation energy 15.1 ± 0.9 kcal/mol

CC(Cl)/[CH:3]=[CH:4]/O.F[C:1]1=C2C1(Br)[CH2:2]2 → C[C@@H](Cl)[CH2:3][C@H:4](O)[C@:1]1(F)C2=[CH:2][C@@]21Br (addition): broken C2–H5; formed C1–C4, H5–C3; activation energy 23.6 ± 0.9 kcal/mol

---

C[C@:1]1(Cl)[C:2]2=N[C@H:3]12 → C[C:1](Cl)=[C:2]=N[CH:3] (rearrangement): broken C1–C3, C2–C3; activation energy 37.3 ± 0.4 kcal/mol

---

Oc1cccc([O-:2])[cH:1]1 → Oc1cccc([OH:2])[c-:1]1 ([1,3] hydrogen shift): broken C1–H3; formed O2–H3; activation energy 52.1 ± 0.3 kcal/mol

[O-]c1cccc([OH:2])[cH:1]1 → O=C1C=CC=C([O-:2])[CH2:1]1 ([1,3] hydrogen shift): broken O2–H3; formed C1–H3; activation energy 52.4 ± 0.3 kcal/mol

Oc1cc[cH:1]c([O-:2])c1 → Oc1cc[c-:1]c([OH:2])c1 ([1,3] hydrogen shift): broken C1–H3; formed O2–H3; activation energy 58.2 ± 0.3 kcal/mol

[O-]c1cc[cH:1][c:2]([OH:3])c1 → [O-]c1cc[c:1]#[c:2]c1.[OH2:3] (loss of water): broken C1–H4, C2–O3; formed O3–H4; activation energy 93.3 ± 0.3 kcal/mol